Calculated relative energies of isomers, kcal/mol (gas phase, no zero-point energy; best shapes found; ±0.6 kcal/mol)

isomer,energy
C[C@@H]1NC=CS[C@H]1F,0
C=CC(F)S/C=C\N,17
CC(C=S)N/C=C\F,24
C/C(=C\F)NCC=S,25
CC1N=C[CH-][SH+]C1F,50

---

isomer,energy
CC(C#N)N[N+](=S)[BH2-]S,0
CC1N[N+]2([BH2-]S2)SC1=N,9
CC(C#N)N[N+]1(S)[BH2-]S1,20